Easiest reactions found, calculated (gas phase, no zero-point energy; relative to separate molecules; closed-shell steps only; machine-learned potential)

# CN(C)/C=C\B(O)O.NN
* CN(C)C(CB(O)O)NN, activation energy 1.77 ± 0.03 eV; ΔE = -0.85 ± 0.03 eV

# CN(C)/C=C\C=O.O
* CN(C)C(O)/C=C\O, activation energy 0.68 ± 0.03 eV; ΔE = -0.31 ± 0.02 eV
* CN(C)C(O)CC=O, activation energy 1.79 ± 0.02 eV; ΔE = -0.41 ± 0.02 eV
* CN(C)CC(O)C=O, activation energy 3.19 ± 0.02 eV; ΔE = -0.26 ± 0.02 eV

# O=C=CO.OO
* O=C(CO)OO, activation energy 1.18 ± 0.01 eV; ΔE = -2.28 ± 0.01 eV

# CN(C)/C=C/S(C)(=O)=O.N
* CN(C)C(N)C=S(C)(=O)O, activation energy 1.62 ± 0.03 eV; ΔE = 1.52 ± 0.03 eV
* CN(C)/C=C/S(C)(N)(=O)O, activation energy 2.63 ± 0.03 eV; ΔE = 2.43 ± 0.03 eV
* C[NH+](C)[CH-]C(N)S(C)(=O)=O, activation energy 2.95 ± 0.03 eV; ΔE = 1.95 ± 0.03 eV

# C1=C(N2CC2)CO1
* C=C(C=O)N1CC1, activation energy 1.25 ± 0.02 eV; ΔE = -1.36 ± 0.02 eV
* C=CN=C1COC1, activation energy 2.02 ± 0.02 eV; ΔE = -1.06 ± 0.02 eV
* C/C=N/C1=COC1, activation energy 2.07 ± 0.09 eV; ΔE = -1.02 ± 0.02 eV
* C1=[O+][CH-]C1N1CC1, activation energy 2.81 ± 0.02 eV; ΔE = 2.06 ± 0.02 eV

# O.O=C=CC(=O)O
* O=C(O)C=C(O)O, activation energy 0.03 ± 0.01 eV; ΔE = -1.04 ± 0.01 eV
* O=C(O)CC(=O)O, activation energy 1.84 ± 0.01 eV; ΔE = -1.32 ± 0.01 eV
* O=C=CC(O)(O)O, activation energy 2.01 ± 0.01 eV; ΔE = 0.39 ± 0.01 eV
* O=C1CC(O)(O)O1, activation energy 2.79 ± 0.01 eV; ΔE = -0.27 ± 0.01 eV